Calculated reaction energies (gas phase, no zero-point energy; products apart; machine-learned potential, ±0.7 kcal/mol)

reaction, reaction energy (kcal/mol)
C=C(Cl)CC(=C)CSCC>>C=C(C)CC(=C)Cl.CC=S,+21
C=C(Cl)CC(=C)CSCC>>CCS/C=C1/CCC(Cl)C1,-19
C=C(Cl)CC(=C)CSCC>>C#CCl.C=C(C)CSCC,+46